Loss of acetaldehyde, calculated (electronic energies, gas phase; products apart; closed-shell steps only; ±3 kJ/mol)

(barrier, reaction energy; kJ/mol)
- C=CC(C(=O)C(C)=O)=C(C)C → C=CC(=C=O)C(=C)C.CC=O: 271, 120
- C[C@@H](CCF)[C@](N)(S)[C@H](C)O → CC=O.C[C@@H](CCF)[C@H](N)S: 364, 57
- C/C(=C/COC(C)O)NN → C/C(=C/CO)NN.CC=O: 195, 58
- C=C=C=C(F)OC(C)O → C=C=CC(=O)F.CC=O: 102, -85
- C/C=C(\NCCC)C(C)O → C/C=C\NCCC.CC=O: 371, 63
- C/C(O)=C/C=N\C(C)O → C/C(O)=C/C=N.CC=O: 191, 18